Computed reactions and their energies (gas phase, electronic energies; products apart; machine-learned potential, ±0.03 eV)

CC[C:3](N=[CH2:4])(SC)[CH2:2]N=[CH2:1] → CC/[C:3](=N/[CH2:4][CH2:1]N=[CH2:2])SC ([3,3] sigmatropic shift): broken C2–C3; formed C1–C4; reaction energy -0.36 eV

C=NC[C:1](CC)(N=[CH2:2])[S:3][CH3:4] → C=NC/[C:1](CC)=N\[CH3:2].[S:3]=[CH2:4] (fragmentation): broken C1–S3, C4–H5; formed C2–H5; reaction energy 1.08 eV

CCC(SC)([CH2:2]N=[CH2:1])[N:3]=[CH2:4] → CCC1(SC)[CH:2]=N[CH2:1][CH2:4][NH:3]1 (rearrangement): broken C2–H5; formed C1–C4, N3–H5; reaction energy -0.90 eV

CCC(C[N:2]=[CH2:1])(S[CH3:5])[N:3]=[CH2:4] → CCC12C[N:2]([CH2:1][CH2:4][NH:3]1)[CH2:5]S2 (rearrangement): broken C5–H6; formed C1–C4, N2–C5, N3–H6; reaction energy -1.31 eV

C=NC(CC)(C[N:2]=[CH2:1])[S:3][CH3:4] → C=NC1(CC)C[N:2]([CH2:1][CH3:4])[S:3]1 (rearrangement): broken S3–C4; formed C1–C4, N2–S3; reaction energy 0.24 eV

C/C=C(\S)[CH:1]([NH2:2])[OH:3] → C/C=C(\S)[CH:1]=[O:3].[NH3:2] (loss of ammonia): broken C1–N2, O3–H4; formed N2–H4; reaction energy 0.24 eV

C/[CH:1]=C(/C(N)O)[SH:2] → C[CH2:1]C(C(N)O)=[S:2] (rearrangement): broken S2–H3; formed C1–H3; reaction energy -0.10 eV

C/C=C(\S)[CH:1]([NH2:2])[OH:3] → C/C=C(\S)[CH:1]=[NH:2].[OH2:3] (loss of water): broken C1–O3, N2–H4; formed O3–H4; reaction energy 0.49 eV

C/[CH:1]=C(\S)[CH:2](O)[NH2:3] → C[CH:1](/C(S)=[CH:2]/O)[NH2:3] ([1,3] shift of a group): broken C2–N3; formed C1–N3; reaction energy 0.08 eV

C/C=[C:1](\S)[CH:2](N)[OH:3] → C/C=[CH:1]\S.N[CH:2]=[O:3] (fragmentation): broken C1–C2, O3–H4; formed C1–H4; reaction energy 0.13 eV